Calculated relative energies of isomers, kcal/mol (gas phase, electronic energies; best shapes found; machine-learned potential)

| isomer | energy |
|---|---|
| CCC(O)(F)C=C=S | 0 |
| CCC(O)(F)C#CS | 16 ± 1 |
| CCC(O)=C=C(F)S | 22 ± 1 |

| isomer | energy |
|---|---|
| CC1(F)CCC1=O | 0 |
| C[C@H]1C(=O)[C@]1(C)F | 25 ± 1 |
| C[C@@]1(F)[C@@H]2C[C@@]21O | 38 ± 1 |

| isomer | energy |
|---|---|
| CC1=NC=CC1=O | 0 |
| COC1(C#N)C=C1 | 51 ± 2 |
| C=[O+][c-]1ccnc1 | 55 ± 2 |
| COC1=C=NC=C1 | 83 ± 2 |

| isomer | energy |
|---|---|
| CC#Cc1ccc[nH]1 | 0 |
| CC=C=C1C=CC=N1 | 15 ± 1 |
| CC#CC1=NCC=C1 | 16 ± 1 |
| CC#CC1C=CC=N1 | 22 ± 1 |
| CC#CC=C=CC=N | 46 ± 1 |